[1,3] shift of a group, calculated (gas phase, electronic energies; closed-shell steps only)

reaction energy, barrier in eV
- CC1SN=C=C1N → C[C@H]1S[C@]1(N)C#N: -2.21 ± 0.02, 0.16 ± 0.09
- CNOC1=C(ON)OC1 → CNOC1(N)COC1=O: -3.66 ± 0.03, 0.61 ± 0.09
- C[C@H]1[C@H](N)[C@@]1(Br)C=O → C[C@@H]1C(Br)=CO[C@H]1N: -0.52 ± 0.02, 1.16 ± 0.02
- C=C=C(N)C[SiH2]C → C=C(N)C(=C)[SiH2]C: -0.67 ± 0.02, 1.63 ± 0.02
- CNCC(C)=C=O → C=C(C)C(=O)NC: -1.15 ± 0.02, 1.65 ± 0.02
- COC(F)=C=NCBr → C=N/C(Br)=C(/F)OC: -0.81 ± 0.02, 1.72 ± 0.03
- F[B-](F)(F)[N+]#Cc1ccc(CS)cc1 → FB(F)/N=C(\F)c1ccc(CS)cc1: 0.80 ± 0.04, 1.74 ± 0.04
- FC#CC1(Br)CCC1 → FC(Br)=C=C1CCC1: -0.46 ± 0.02, 1.90 ± 0.03
- CC(=O)C(Cl)C[S-] → CC(=O)SC[CH-]Cl: 1.80 ± 0.02, 1.94 ± 0.02
- CC=C=C(Cl)CBr → C=C(Cl)/C(Br)=C/C: -0.55 ± 0.02, 1.95 ± 0.09
- [S-]CC(Cl)c1ccncc1 → Cl[CH-]CSc1ccncc1: 1.93 ± 0.03, 2.36 ± 0.03
- O=C(O)C(Cl)C[S-] → O=C(O)SC[CH-]Cl: 2.33 ± 0.02, 2.50 ± 0.02
- CC[C@H]1O[C@@H]1/C(C)=C(/C)OC → CC[C@H]1O[C@@H]1C(C)(C)C(C)=O: -1.08 ± 0.02, 2.55 ± 0.09
- CC(O)=C=CSN → CC#CC(O)SN: 0.17 ± 0.02, 3.09 ± 0.02
- C=C1COC(=O)N1 → N=C1COC(=O)C1: 0.26 ± 0.02, 3.96 ± 0.02